Calculated reactions, lowest barriers found (electronic energies, gas phase; products apart; closed-shell steps only; machine-learned potential)

CSC1CCOC1

| product | barrier (kcal/mol) | reaction energy (kcal/mol) | kind |
|---|---|---|---|
| C1=COCC1.CS | 69 ± 1 | 20 ± 1 | loss of methanethiol |
| C=C(CCO)SC | 83 ± 1 | 5 ± 1 |  |
| C=CC(CO)SC | 84 ± 1 | 7 ± 1 |  |
| CSC(C)CC=O | 86 ± 2 | -4 ± 1 |  |
| OCC1CCCS1 | 92 ± 2 | -14 ± 1 |  |

C[C@H]1S[C@@]1(P)C=O

| product | barrier (kcal/mol) | reaction energy (kcal/mol) | kind |
|---|---|---|---|
| C[C@H]1S[C@H](O)C1=P | 42 ± 1 | 7 ± 1 |  |
| CC(S)C(P)=C=O | 48 ± 2 | 0 ± 1 |  |
| CC(S)C(=P)C=O | 49 ± 1 | 1 ± 1 |  |
| CC1S[PH2]=C1C=O | 50 ± 2 | 15 ± 1 | [1,2] shift of a group |
| C/C=C(/P)SC=O | 53 ± 1 | -1 ± 1 |  |
| C=CC(P)(S)C=O | 63 ± 1 | 8 ± 1 |  |

C=C(C)/C=C\C

| product | barrier (kcal/mol) | reaction energy (kcal/mol) | kind |
|---|---|---|---|
| C=CC=C(C)C | 38 ± 1 | -3 ± 1 | [1,5] hydrogen shift |
| C=C[C@H]1C[C@@H]1C | 71 ± 1 | 8 ± 1 |  |
| C.C=C=CC=C | 92 ± 1 | 32 ± 1 | loss of methane |

CC(=O)C/C=C(\C)CC(C)=O

| product | barrier (kcal/mol) | reaction energy (kcal/mol) | kind |
|---|---|---|---|
| C=C1C[C@](C)(O)[C@@H]1CC(C)=O | 60 ± 1 | 14 ± 1 |  |
| CC(=O)CC1(C)CC=C(C)O1 | 67 ± 1 | -4 ± 1 |  |
| CC(=O)C/C=C(C)/C=C(/C)O | 71 ± 1 | 8 ± 1 | [1,3] hydrogen shift |
| C=C=O.CC(=O)CC=C(C)C | 89 ± 1 | 28 ± 1 | loss of ketene |